Calculated reaction energies (gas phase, electronic energies; products apart; ±0.02 eV)

**CC(=S)C1C=CCC1**

| product | reaction energy (eV) |
|---|---|
| C[C@]1(S)[C@H]2C=CC[C@H]21 | +0.41 |
| C[C@H]1S[C@@H]2C=CC[C@H]12 | -0.05 |
| C=C(S)C1C=CCC1 | +0.15 |
| C=C1S[C@H]2CCC[C@@H]12 | -0.10 |
| C=C1S[C@H]2CC[C@@H]1C2 | -0.53 |
| C1=CCCC1.C=C=S | +1.30 |